Calculated reaction path (gas phase, no zero-point energy; machine-learned potential, ±0.7 kcal/mol)

CC[C@]1(F)CCO[C@@H]1C → CCC1=CCOC1C.F (loss of hydrogen fluoride)

Reactant (Å):
C -1.005 2.234 0.514
C -0.053 1.155 1.015
C -0.359 -0.219 0.465
F -1.695 -0.517 0.793
C 0.479 -1.356 1.016
C 0.139 -2.472 0.041
O -0.034 -1.830 -1.223
C -0.225 -0.423 -1.045
C 0.942 0.310 -1.680
H -0.944 2.355 -0.567
H -2.032 1.984 0.767
H -0.767 3.195 0.967
H -0.108 1.095 2.104
H 0.978 1.404 0.766
H 1.534 -1.093 0.957
H 0.219 -1.577 2.049
H -0.788 -2.969 0.333
H 0.926 -3.215 -0.062
H -1.163 -0.139 -1.527
H 0.778 1.386 -1.705
H 1.867 0.107 -1.139
H 1.064 -0.047 -2.700

Transition state (Å), 57.3 kcal/mol above it:
C -0.867 2.261 0.452
C 0.147 1.248 0.956
C -0.048 -0.135 0.460
F -1.920 -0.356 1.203
C 0.330 -1.321 1.120
C 0.439 -2.401 0.065
O -0.335 -1.897 -1.021
C -0.314 -0.479 -0.976
C 0.815 0.077 -1.842
H -0.865 2.325 -0.635
H -1.860 1.963 0.777
H -0.638 3.250 0.846
H 0.163 1.221 2.044
H 1.159 1.523 0.634
H 0.960 -1.293 1.998
H -0.888 -1.195 1.438
H 0.005 -3.352 0.361
H 1.478 -2.568 -0.239
H -1.283 -0.117 -1.311
H 0.802 1.166 -1.860
H 1.785 -0.256 -1.476
H 0.684 -0.293 -2.856

Product (Å), at 9.5 kcal/mol:
C -0.920 2.097 0.620
C 0.351 1.289 0.888
C 0.282 -0.110 0.365
F -2.471 -0.872 1.687
C 0.479 -1.253 1.029
C 0.346 -2.421 0.104
O 0.104 -1.847 -1.177
C 0.002 -0.425 -1.083
C 0.981 0.224 -2.042
H -1.122 2.174 -0.447
H -1.785 1.635 1.094
H -0.813 3.107 1.013
H 0.558 1.260 1.957
H 1.199 1.791 0.415
H 0.725 -1.341 2.077
H -1.589 -0.847 1.397
H -0.485 -3.079 0.378
H 1.256 -3.026 0.065
H -1.018 -0.131 -1.352
H 0.861 1.308 -2.044
H 2.005 -0.018 -1.756
H 0.805 -0.144 -3.050

Bond lengths, start to saddle to product (Å; atoms in order): C3-F4 1.41, 2.03, 3.15; C5-H16 1.09, 1.27, 2.14; F4-H16 2.52, 1.35, 0.93


NOC1=NCC(N)C1=C=O → N[C@H]1CN=C2ONC(=O)[C@@H]21

Reactant (Å):
N 2.176 -1.441 -1.121
O 1.712 -1.606 0.219
C 0.750 -0.691 0.502
N 0.225 -0.664 1.658
C -0.728 0.444 1.674
C -0.900 0.989 0.220
N -2.158 0.682 -0.448
C 0.254 0.278 -0.459
C 0.606 0.472 -1.717
O 0.816 0.764 -2.818
H 3.175 -1.297 -1.018
H 2.055 -2.360 -1.536
H -0.356 1.219 2.344
H -1.691 0.104 2.061
H -0.782 2.071 0.197
H -2.337 -0.314 -0.405
H -2.925 1.145 0.025

Transition state (Å), 56.0 kcal/mol above it:
N 1.988 -1.133 -1.166
O 2.144 -1.159 0.257
C 0.964 -0.560 0.650
N 0.523 -0.416 1.822
C -0.767 0.286 1.628
C -0.902 0.728 0.119
N -2.184 0.490 -0.522
C 0.225 -0.054 -0.504
C 1.232 0.261 -1.472
O 1.526 0.968 -2.373
H 2.887 -1.339 -1.593
H 0.701 -1.343 -1.187
H -0.826 1.134 2.308
H -1.581 -0.400 1.878
H -0.693 1.796 0.032
H -2.436 -0.488 -0.437
H -2.911 1.026 -0.065

Product (Å), at -14.4 kcal/mol:
N 2.282 -0.926 -1.172
O 2.174 -1.289 0.224
C 0.964 -0.804 0.605
N 0.590 -0.525 1.777
C -0.731 0.114 1.584
C -0.765 0.641 0.115
N -2.059 0.801 -0.511
C 0.119 -0.411 -0.555
C 1.200 -0.114 -1.565
O 1.220 0.596 -2.533
H 3.201 -0.528 -1.312
H -0.476 -1.253 -0.922
H -0.867 0.904 2.319
H -1.525 -0.625 1.730
H -0.251 1.602 0.077
H -2.650 -0.000 -0.333
H -2.536 1.615 -0.152

Changing bonds at start, saddle and product (Å; atoms numbered as listed): N1-H12 1.01, 1.31, 2.79; N1-C9 2.55, 1.61, 1.41; C8-H12 3.37, 1.54, 1.09